Calculated start, saddle point and product (gas phase, no zero-point energy; from a machine-learned potential, ±0.6 kcal/mol)

O=C=C1C=NCCO1 → O=CC1=CN=CCO1 ([1,5] hydrogen shift)

Reactant (Å):
O 0.2 -3.5 1.2
C 0.2 -2.4 0.9
C 0.2 -1.1 0.5
C -0.8 -0.2 1.1
N -0.9 1.0 0.7
C 0.0 1.5 -0.3
C 0.5 0.4 -1.2
O 1.1 -0.6 -0.4
H -1.5 -0.6 1.8
H -0.5 2.3 -0.9
H 0.8 2.0 0.2
H -0.3 -0.0 -1.8
H 1.3 0.8 -1.8

Transition state (Å), 57 kcal/mol above it:
O 1.4 -1.7 2.0
C 0.8 -1.2 1.2
C -0.3 -1.3 0.1
C -1.3 -0.4 0.6
N -1.1 0.9 0.5
C 0.1 1.2 -0.1
C 0.3 0.5 -1.4
O 0.3 -1.0 -1.0
H -2.2 -0.8 1.2
H 0.5 2.1 0.1
H 0.9 0.1 0.8
H -0.5 0.6 -2.1
H 1.3 0.7 -1.8

Product (Å), at -10 kcal/mol:
O 0.4 -2.4 2.1
C 0.9 -1.8 1.2
C 0.3 -0.6 0.5
C -0.9 -0.1 0.9
N -1.3 1.1 0.4
C -0.7 1.6 -0.7
C 0.3 0.7 -1.4
O 1.1 -0.0 -0.4
H -1.6 -0.6 1.6
H -0.9 2.6 -1.0
H 2.0 -1.9 0.9
H -0.3 -0.1 -2.0
H 1.0 1.2 -2.0

Bond lengths, start to saddle to product (Å; atoms in order): C6–H11 1.09, 1.62, 4.67; C2–H11 4.48, 1.34, 1.10